Calculated barriers for different R in [R]CS(=O)(=O)Cl with cyanide (halogen transfer) (gas phase, no zero-point energy; relative to the pair in contact; products in contact; lowest routes found; machine-learned potential)

R = methyl: CCS(=O)(=O)Cl.[C-]#N → CCS(=O)[O-].N#CCl

barrier, reaction energy (kcal/mol)
- mercapto  1.7 ± 0.6  -9.4 ± 0.6
- silyl  3.5 ± 0.6  -10.3 ± 0.6
- bromo  7.4 ± 0.6  -5.8 ± 0.6
- methylthio  8.0 ± 0.6  -3.2 ± 0.6
- formyl  8.6 ± 0.6  -1.5 ± 0.6
- H  10.1 ± 0.5  3.4 ± 0.5
- 4-methoxyphenyl  10.6 ± 1.1  -3.0 ± 1.1
- isopropenyl  11.5 ± 0.7  3.0 ± 0.7
- methyl  12.6 ± 0.6  6.2 ± 0.6
- isopropyl  12.9 ± 0.7  5.2 ± 0.7
- carbamoyl  14.3 ± 0.7  0.4 ± 0.7
- dimethylphosphino  14.5 ± 0.7  6.5 ± 0.8